Computed reactions, easiest found (electronic energies, gas phase; products apart; from a machine-learned potential)

C=C(C=N)CC(=N)/C(N)=N\S
  C=C(C=N)CC(=N)/C(N)=[NH+]\[S-]   activation energy 50 ± 1 kcal/mol   ΔE = +5 ± 1 kcal/mol  ([1,2] hydrogen shift)
  CC1(CC(=N)/C(N)=N\S)C=N1   activation energy 72 ± 2 kcal/mol   ΔE = +22 ± 1 kcal/mol
  C=C(C=N)CC#N.N/C=N/S   activation energy 97 ± 2 kcal/mol   ΔE = +4 ± 1 kcal/mol